Computed reactions, easiest found (electronic energies, gas phase; reactants and products apart; closed-shell steps only)

reaction, barrier, reaction energy (kcal/mol)
CC#COC(=C=O)CC>>C=C=C1OC(CC)=C1O  41 ± 1  -2 ± 1
O[C@]12CS[C@H]1S2>>O=C1CSC1S  27 ± 1  -14 ± 1
O[C@]12CS[C@H]1S2>>OC1SCC1=S  44 ± 1  -6 ± 1
O[C@]12CS[C@H]1S2>>OC12[CH-][S+]1SC2  46 ± 2  26 ± 1
O[C@]12CS[C@H]1S2>>OC1(C=S)CS1  47 ± 1  -6 ± 1
O[C@]12CS[C@H]1S2>>C=[S+]/C=C(/O)[S-]  49 ± 2  8 ± 1
C=C=C=CF.C=CC/N=C/C>>C=C=C(CF)C(C)/N=C/C=C  29 ± 1  -41 ± 1
C=C=C=CF.C=CC/N=C/C>>C=C/C(=C\F)C/C=C/N=C/C  30 ± 1  -55 ± 1
C=C=C=CF.C=CC/N=C/C>>C/C=N/C[C@H]1CCC#C[C@H]1F  31 ± 1  -19 ± 1
NC[Si]1(CF)CC1>>NC[Si]1(F)CCC1  40 ± 1  -69 ± 1
NC[Si]1(CF)CC1>>C=C[SiH](CN)CF  64 ± 1  -9 ± 1
NC[Si]1(CF)CC1>>CC/[Si](=C\N)CF  73 ± 2  9 ± 1
C/C=C\C(=N)S.F[C@H]1C[C@@H]2S[C@H]12>>C[C@H](/C=C(\N)S)[C@]12C[C@H](F)[C@H]1S2  58 ± 1  -24 ± 1
C/C=C\C(=N)S.F[C@H]1C[C@@H]2S[C@H]12>>C[C@@H](/C=C(\N)S)[C@]12S[C@H]1C[C@@H]2F  59 ± 1  -22 ± 1
CC12CN1C2=O.CSN=C=C=O>>CS/N=C1/C(=O)N2CC1(C)C2=O  17 ± 2  -70 ± 1
CC(=N)/C=N/O.Cc1cc(=S)n(N)o1>>CC(=N)[C@H](N=O)[C@]1(S)C=C(C)ON1N  40 ± 1  20 ± 1
CC(=N)/C=N/O.Cc1cc(=S)n(N)o1>>CC(=N)[C@H](N=O)[C@]1(C)CC(=S)N(N)O1  43 ± 1  9 ± 1
CC#CB(N)C(C)(C)CBr>>CC#CB(N)CC(C)(C)Br  47 ± 1  -3 ± 1
CC#CB(N)C(C)(C)CBr>>CC#CB(N)C(C)(Br)CC  53 ± 1  -2 ± 1
CC#CB(N)C(C)(C)CBr>>C=C(C)CBr.CC#CBN  62 ± 1  31 ± 1
CC#CB(N)C(C)(C)CBr>>CC(C)(CBr)B(N)C1=CC1  78 ± 1  27 ± 1
CC#CB(N)C(C)(C)CBr>>CC1=CB(N)C(C)(CBr)C1  91 ± 1  -23 ± 1
CC(C)=C(C)NCCO>>C=CO.CC(=N)C(C)C  56 ± 1  10 ± 1
CC(C)=C(C)NCCO>>C=O.CNC(C)=C(C)C  96 ± 1  22 ± 1
CC(C)=C(C)NCCO>>CC(C)[C@]1(C)NC[C@@H]1O  98 ± 1  4 ± 1
CN(C)/C=C\CO>>C=CC(O)N(C)C  54 ± 1  -3 ± 1
CN(C)/C=C\CO>>C[N+](C)=CCC[O-]  56 ± 1  43 ± 1
CN(C)/C=C\CO>>C=C=CN(C)C.O  79 ± 1  22 ± 1
CN(C)/C=C\CO>>CN(C)CC1CO1  82 ± 1  12 ± 1
CN(C)/C=C\CO>>CN/C=C\COC  85 ± 1  2 ± 1
C/C=C\C(N)P.NC1NCO1>>C[C@H](C[C@@H](N)P)N[C@H]1NCO1  61 ± 1  -18 ± 1
N=C=C(O)CP(N)S>>N=C=C(O)CP([NH3+])[S-]  30 ± 1  7 ± 1
N=C=C(O)CP(N)S>>NP(S)CC([O-])=C=[NH2+]  40 ± 1  5 ± 1
N=C=C(O)CP(N)S>>C=C(O)C=N.N=PS  42 ± 1  5 ± 1
N=C=C(O)CP(N)S>>N=C=C(O)CP=N.S  55 ± 1  39 ± 1
N=C=C(O)CP(N)S>>N#CC(=O)CP(N)S.[H][H]  66 ± 1  1 ± 1